Loss of hydrogen bromide, calculated barrier and reaction energy (gas phase, electronic energies; reactants and products apart; closed-shell steps only; machine-learned potential)

(barrier, reaction energy; eV)
O[C@]1(Br)O[C@H](S)CC1=S>>Br.O=C1OC(S)CC1=S  0.77 ± 0.03  0.14 ± 0.03
CO.N=CBr>>Br.C#N.CO  1.00 ± 0.02  0.26 ± 0.02
CC1=CC[C@H](C)[C@H]1Br>>Br.CC1=CC(C)C=C1  1.60 ± 0.02  0.87 ± 0.03
CC1=CC[C@H](C)[C@H]1Br>>Br.CC1=CCC(C)=C1  1.80 ± 0.02  0.76 ± 0.03
N=CBr>>Br.C#N  1.97 ± 0.01  0.26 ± 0.01
CO.N=CBr>>Br.C=N.C=O  2.04 ± 0.02  0.82 ± 0.02
C#C[C@H]1C=C(C)C[C@@H]1Br>>Br.C#CC1=CCC(C)=C1  2.24 ± 0.03  0.56 ± 0.03
C/C(=C\C(C)S)CBr>>Br.C=C(C)/C=C(/C)S  2.31 ± 0.03  0.74 ± 0.03
C=C(C)C(CBr)N(C)[SiH3]>>Br.C=C(C)C(=C)N(C)[SiH3]  2.43 ± 0.03  0.61 ± 0.03
CC[C@H](Br)[C@H](C)Cl>>Br.C/C=C\C(C)Cl  2.46 ± 0.02  0.98 ± 0.02
CC[C@H](Br)[C@H](C)Cl>>Br.CC/C=C(\C)Cl  2.48 ± 0.02  0.95 ± 0.02
C=C(C)C(CBr)N(C)[SiH3]>>Br.C=C1CCC1N(C)[SiH3]  3.61 ± 0.03  1.12 ± 0.03